Calculated reaction energies (electronic energies, gas phase; reactants and products apart; closed-shell steps only)

C=C1O[C@H]1[C@](O)(Cl)C=O

| product | reaction energy (eV) | kind |
|---|---|---|
| O=C[C@@](O)(Cl)[C@H]1CC1=O | -0.36 ± 0.03 | [1,3] shift of a group |
| C=C1OC1C(=O)C=O.Cl | 0.67 ± 0.03 | loss of hydrogen chloride |
| CC(=O)C(Cl)C(=O)C=O | -1.54 ± 0.03 |  |
| C=C1O/C1=C(\O)C=O.Cl | 0.97 ± 0.03 | loss of hydrogen chloride |
| C=C1OC1C(=O)Cl.[C-]#[O+].[H][H] | 0.98 ± 0.03 |  |
| C=CC(=O)C(O)(Cl)C=O | -1.31 ± 0.03 |  |
| C#C[C@@H](O)[C@](O)(Cl)C=O | -0.14 ± 0.03 |  |


CNC[C@H]1C[C@](C)(F)C=C1C

| product | reaction energy (eV) | kind |
|---|---|---|
| CNCC1C=C(C)C=C1C.F | 0.59 ± 0.03 | loss of hydrogen fluoride |
| C=C1CC(C)(F)C=C1C.CN | 0.61 ± 0.03 | loss of methylamine |


CC(=S)OCl.N/C(S)=C\CF

| product | reaction energy (eV) | kind |
|---|---|---|
| C[C@](S)(OCl)[C@H](CF)C(N)=S | -1.13 ± 0.03 | addition |


C=C1C(C)(C)NC1(C)O

| product | reaction energy (eV) | kind |
|---|---|---|
| C=C(C(C)=O)C(C)(C)N | -0.63 ± 0.03 |  |
| C=C1C(C)=NC1(C)C.O | 0.44 ± 0.03 | loss of water |
| C=CC(C)(C)NC(C)=O | -1.05 ± 0.03 |  |
| CC1(C)N[C@]2(C)O[C@]12C | 0.41 ± 0.03 |  |
| C=C(C)C(=C)C(C)(N)O | -0.13 ± 0.03 |  |
| C=C=C(C)O.CC(C)=N | 1.21 ± 0.03 | retro-[2+2] cycloaddition |


O=C1OCCCN1S

| product | reaction energy (eV) | kind |
|---|---|---|
| SOC1=NCCCO1 | 0.97 ± 0.02 | [1,3] shift of a group |
| C=CCN(S)C(=O)O | 0.20 ± 0.02 |  |
| C=CCO/C(O)=N/S | 1.18 ± 0.02 |  |
| O=CCCN(S)C=O | 0.45 ± 0.02 |  |
| O=COCC/C=N/S | 0.63 ± 0.02 |  |
| CCCOC(=O)N=S | 1.23 ± 0.09 |  |


C[C@H]1[C@@H](F)C[C@@]1(S)CF

| product | reaction energy (eV) | kind |
|---|---|---|
| C[C@H]1C=C[C@@]1(S)CF.F | 0.82 ± 0.03 | loss of hydrogen fluoride |
| C[C@H](F)[C@H](C)C(=S)CF | -0.24 ± 0.03 |  |
| CC1=C(CF)CC1F.S | 1.00 ± 0.03 | loss of hydrogen sulfide |


C=C(CC)[C@H]1C[C@@H]1OC

| product | reaction energy (eV) | kind |
|---|---|---|
| C=C(/C=C(\C)CC)OC | -0.61 ± 0.02 |  |
| CC/C(C)=C/C=C\OC | -0.57 ± 0.02 |  |


CCC[SiH2][C@H]1C[C@H]1N

| product | reaction energy (eV) | kind |
|---|---|---|
| CCC[SiH2]C(C)C=N | -0.50 ± 0.02 |  |
| C=C(CN)[SiH2]CCC | -0.19 ± 0.02 |  |
| CCC[SiH2]/C(C)=C\N | -0.50 ± 0.02 |  |
| C[C@@H](N)[C@H]1[SiH2]C[C@H]1C | -0.14 ± 0.02 |  |
| CCC/[SiH]=C/C(C)N | 0.56 ± 0.02 |  |